[1,4] hydrogen shift, calculated reaction energy and barrier (gas phase, no zero-point energy; closed-shell steps only)

(reaction energy, barrier; kJ/mol)
CC(C)=C(C)N(S)CO>>C/C(C(C)C)=[N+](/[S-])CO  -25 ± 3  124 ± 3
CCOC(=C=S)C(C)Cl>>C/C=[O+]/C(=C/[S-])C(C)Cl  +97 ± 9  147 ± 3
CC(C)=C(N)C(=O)O>>CC(C)C(=[NH2+])C(=O)[O-]  +52 ± 2  164 ± 2
CN(N)C1=COC(C)(C)C1>>C[N+](=N)[C-]1COC(C)(C)C1  +50 ± 3  178 ± 3
C[C@@]1(Cl)CC=N[C@@]1(C)N>>C[C@@]1(Cl)C=C[N-][C@@]1(C)[NH3+]  +169 ± 3  191 ± 3
C=N/C=N/C(C)(C)CC>>[CH]/N=C\NC(C)(C)CC  +148 ± 3  203 ± 3
C=N/C(F)=N\C(C)C(=C)O>>C=N/C(F)=[NH+]\C(C)C(=C)[O-]  +181 ± 9  205 ± 9
C=CC(=S)CN>>C/C=C(/[S-])C=[NH2+]  +27 ± 2  207 ± 2
C/N=C1/CCBC1=O>>C/[NH+]=C1/CC=[BH-]C1=O  +33 ± 2  261 ± 2
CN(C)C(=O)Cl>>[CH2-]/[N+](C)=C(\O)Cl  +260 ± 2  269 ± 2
C=C1/C(=C\F)NC1Cl>>C=C1C(CF)=[NH+][C-]1Cl  +151 ± 2  314 ± 3
CSn1cnccc1=O>>C=[S+]N1CN=CC=C1[O-]  +273 ± 3  323 ± 9